Calculated relative energies of isomers, kcal/mol (gas phase, no zero-point energy; best shapes found)

isomer,energy
CCC(C)(C)CC=O,0.0
C/C=C(/C)CC(C)O,5.3 ± 0.3
CC[C@]1(C)C[C@@H](O)C1,12.2 ± 0.3

isomer,energy
O/C=C\c1ccc(C(F)(F)F)cc1,0.0
O=C/C=C1/C=CC(C(F)(F)F)=CC1,19.8 ± 0.9
O=C[C@@H]1[C@H]2C=CC(C(F)(F)F)=C[C@@H]12,26.2 ± 0.9
O=C[C@@H]1C2=CC=C(C(F)(F)F)C[C@@H]21,56.7 ± 0.9